Calculated relative energies of isomers, kJ/mol (gas phase, electronic energies; best shapes found; ±3 kJ/mol)

isomer,energy
C[C@H](F)[C@@](C)(Br)C=O,0
C[C@H](Br)[C@@H]1C[C@H](F)O1,40
C/C(Br)=C/OC(C)F,42
C/C=C(\Br)OC(C)F,46

isomer,energy
O=C1CSC(=S)N1,0
O=C1CSC(S)=N1,58
OC1=NC(=S)SC1,62
Oc1csc(=S)[nH]1,68
CSC(=S)N=C=O,77

isomer,energy
CC1=CC(=O)N=CPC1,0
C=C1C=C(O)N=CPC1,31
CC1N=C(O)C#CCP1,138
CC1=C=C(O)N=CPC1,142
CC1=C=C([O-])[NH+]=CPC1,206

isomer,energy
COCCC(C)(N)Br,0
COCC(C)(N)CBr,12
COCCC(N)CBr,30

isomer,energy
C=C(C(=O)S)C(=O)NC,0
C=C(C(=O)NC)C(O)=S,17
C=[NH+]/C([O-])=C(/C)C(=O)S,82
C=[NH+]/C([O-])=C(\C)C(=O)S,170

isomer,energy
CC(C)(O[SiH3])C(=N)CS,0
C=C(C)C(N)(CS)O[SiH3],13
CC(C)=NC(CS)O[SiH3],15
CC(C)(N[SiH3])C(=O)CS,24
CC1(C)NC1(CS)O[SiH3],52
C[C-](C)/[NH+]=C(\CS)O[SiH3],170